Computed reactions, easiest found (gas phase, no zero-point energy; products apart; closed-shell steps only)

product, reaction energy, barrier (kJ/mol)

Reactions of C[C@@H](N)C[C@H]1[SiH2][C@H]1O
CC(N)C/C=C\[SiH2]O	-238 ± 2	259 ± 9
CC(N)CC[SiH2]C=O	-89 ± 2	311 ± 2
C.N=CC[C@H]1[SiH2][C@H]1O	73 ± 2	367 ± 9  (loss of methane)
Reactions of C=CC(C)(C#CBr)CO
C=CC(C)=C=CBr.C=O	37 ± 3	177 ± 3  (loss of formaldehyde)
C#C.CC(=C=CBr)CO	133 ± 3	278 ± 3  (loss of acetylene)
CC1(CO)C=CC=C1Br	-174 ± 3	293 ± 3
C=CC1(C)CO/C1=C/Br	-57 ± 3	302 ± 3
CC1(C#CBr)CCOC1	-38 ± 3	313 ± 3
Reactions of CC1=NN(Br)C(N)CO1
C[C@@]1(Br)N=N[C@H](N)CO1	-29 ± 3	135 ± 3  ([1,3] shift of a group)
C[C@@]1(Br)N=N[C@@H](N)CO1	-22 ± 3	148 ± 9  ([1,3] shift of a group)
C=CN.CC(=O)/N=N/Br	108 ± 3	194 ± 3  (retro-[4+2] cycloaddition)
C=CN.CC(=O)/N=N\Br	71 ± 3	226 ± 3  (retro-[4+2] cycloaddition)
CC1=NNC(N)(Br)CO1	-102 ± 3	227 ± 3
C/C(=N/NBr)OCC=N	94 ± 3	295 ± 3
C=C1NN(Br)C(N)CO1	53 ± 3	309 ± 3  ([1,3] hydrogen shift)